Easiest reactions found, calculated (gas phase, no zero-point energy; reactants and products apart)

Reactant: C=COC.c1csc(C2CO2)c1
Product: CO[C@H]1C[C@@]2([C@H]3CO3)C=C[C@@H]1S2
Barrier: 33.2 ± 0.8 kcal/mol
Reaction energy: -6.5 ± 0.8 kcal/mol

Reactant: C=COC.c1csc(C2CO2)c1
Product: CO[C@H]1C[C@@H]2C=C[C@@]1([C@H]1CO1)S2
Barrier: 37.3 ± 0.8 kcal/mol
Reaction energy: -2.4 ± 0.8 kcal/mol

Reactant: C=COC.c1csc(C2CO2)c1
Product: CO[C@H]1C[C@@H]2C=CSC2=CCO1
Barrier: 49.7 ± 0.9 kcal/mol
Reaction energy: -32.5 ± 0.8 kcal/mol

Reactant: C=COC.c1csc(C2CO2)c1
Product: CO/C=C\[C@H]1C=C[C@H]([C@@H]2CO2)S1
Barrier: 58.3 ± 0.9 kcal/mol
Reaction energy: -1.2 ± 0.8 kcal/mol

Reactant: C=COC.c1csc(C2CO2)c1
Product: C[C@H]1C=CS[C@]1(CC=O)[C@H]1CO1
Barrier: 70.9 ± 2.2 kcal/mol
Reaction energy: -21.1 ± 0.8 kcal/mol

Reactant: C=COC.COC(=O)C1CO1
Product: CO/C(OC(C)OC)=C1/CO1
Barrier: 52.9 ± 0.4 kcal/mol
Reaction energy: +20.8 ± 0.5 kcal/mol

Reactant: C=COC.COC(=O)C1CO1
Product: COCCO/C(OC)=C1\CO1
Barrier: 67.6 ± 0.4 kcal/mol
Reaction energy: +31.7 ± 0.5 kcal/mol

Reactant: CN.FCC1CO1
Product: CNC(CO)CF
Barrier: 48.5 ± 0.5 kcal/mol
Reaction energy: -31.9 ± 0.5 kcal/mol

Reactant: CN.FCC1CO1
Product: CNCC1CO1.F
Barrier: 57.5 ± 0.5 kcal/mol
Reaction energy: -8.1 ± 0.5 kcal/mol

Reactant: CN.CSC1CO1
Product: CNCC(O)SC
Barrier: 43.9 ± 0.5 kcal/mol
Reaction energy: -33.1 ± 0.5 kcal/mol

Reactant: CC#CC1CO1.CN
Product: CC#CC(CO)NC
Barrier: 43.5 ± 0.6 kcal/mol
Reaction energy: -34.5 ± 0.6 kcal/mol

Reactant: CN.NC1CO1
Product: CNC(N)CO
Barrier: 26.7 ± 0.4 kcal/mol
Reaction energy: -30.4 ± 0.4 kcal/mol

Reactant: CN.NC1CO1
Product: CNCC(N)O
Barrier: 44.8 ± 0.4 kcal/mol
Reaction energy: -33.9 ± 0.4 kcal/mol

Reactant: CN.COCC1CO1
Product: CNC(CO)COC
Barrier: 48.1 ± 0.6 kcal/mol
Reaction energy: -32.9 ± 0.6 kcal/mol

Reactant: BC.c1csc(C2CO2)c1
Product: C[BH-]1C2C=CC(C3CO3)[S+]12
Barrier: 32.2 ± 0.7 kcal/mol
Reaction energy: -20.5 ± 0.7 kcal/mol

Reactant: BC.C1CO1
Product: CBCOC
Barrier: 28.7 ± 0.3 kcal/mol
Reaction energy: -36.1 ± 0.4 kcal/mol

Reactant: BC.C1CC(C2CO2)C1
Product: CBCOCC1CCC1
Barrier: 27.7 ± 0.6 kcal/mol
Reaction energy: -33.4 ± 0.6 kcal/mol

Reactant: BC.C1CC(C2CO2)C1
Product: CBC(OC)C1CCC1
Barrier: 29.0 ± 0.6 kcal/mol
Reaction energy: -31.1 ± 0.6 kcal/mol

Reactant: BC.C1CC(C2CO2)C1
Product: BCC.O=CC1CCC1
Barrier: 32.5 ± 0.6 kcal/mol
Reaction energy: -18.7 ± 0.6 kcal/mol

Reactant: BC.C1CC(C2CO2)C1
Product: CB[C@H](CCC)[C@@H]1CO1
Barrier: 45.1 ± 0.6 kcal/mol
Reaction energy: -36.3 ± 0.6 kcal/mol

Reactant: BC.C1CC(C2CO2)C1
Product: BC.O=CCC1CCC1
Barrier: 47.8 ± 0.6 kcal/mol
Reaction energy: -21.4 ± 0.6 kcal/mol

Reactant: BC.CCC1CO1
Product: CBC1(CC)CO1.[H][H]
Barrier: 22.3 ± 0.5 kcal/mol
Reaction energy: -0.1 ± 0.5 kcal/mol

Reactant: BC.CCC1CO1
Product: CBCOCCC
Barrier: 27.7 ± 0.5 kcal/mol
Reaction energy: -33.5 ± 0.5 kcal/mol

Reactant: BC.CCC1CO1
Product: CBC(CC)OC
Barrier: 31.7 ± 0.5 kcal/mol
Reaction energy: -31.1 ± 0.5 kcal/mol

Reactant: C=P(C)(C)C.CC1CO1
Product: CC1CCP(C)(C)(C)O1
Barrier: 38.0 ± 0.8 kcal/mol
Reaction energy: -58.5 ± 0.6 kcal/mol

Reactant: C=P(C)(C)C.CC1CO1
Product: CC1COP(C)(C)(C)C1
Barrier: 42.6 ± 0.8 kcal/mol
Reaction energy: -55.9 ± 0.6 kcal/mol

Reactant: C=P(C)(C)C.CC1CO1
Product: C=C(C)OP(C)(C)(C)C
Barrier: 48.6 ± 2.1 kcal/mol
Reaction energy: -42.0 ± 0.7 kcal/mol